Loss of ethanol, calculated (gas phase, no zero-point energy; products apart; closed-shell steps only; ±0.6 kcal/mol)

(reaction energy; kcal/mol)
CCOC(O)=C=CCl | CCO.O=C=C=CCl | 13
CCO[C@@H](O)[C@](C)(C#N)SN | CC(C#N)(C=O)SN.CCO | 20
CCOC(C)OCCl | C=COCCl.CCO | 25
C=C(OCC)C(O)CN | C#CC(O)CN.CCO | 37
CCO/C(=C(\C)OC)C(C)O | CCO.COC(C)=C=C(C)O | 21
CCSC(C)(N)CCO | CCO.CCSC(C)=N | 11